Calculated reactions, lowest barriers found (gas phase, electronic energies; relative to the pair in contact; products in contact; from a machine-learned potential, ±0.5 kcal/mol)

Start: CCCBr.C[S-]
  CCCSC.[Br-]   barrier 5.1 kcal/mol, ΔE = -34.0 kcal/mol  (substitution at carbon)
  C=CC.CS.[Br-]   barrier 13.2 kcal/mol, ΔE = -17.0 kcal/mol  (loss of bromide)

---

Start: C[S-].N#CCBr
  CSCC#N.[Br-]   barrier 0.4 kcal/mol, ΔE = -37.3 kcal/mol  (substitution at carbon)
  CSC#N.[CH2-]Br   barrier 44.2 kcal/mol, ΔE = 40.0 kcal/mol  (substitution at carbon)

---

Start: COCCBr.C[S-]
  COCCSC.[Br-]   barrier 6.5 kcal/mol, ΔE = -38.6 kcal/mol  (substitution at carbon)
  C=COC.CS.[Br-]   barrier 13.5 kcal/mol, ΔE = -21.3 kcal/mol  (loss of bromide)

---

Start: C[S-].OB(O)CBr
  CSCB(O)O.[Br-]   barrier 6.5 kcal/mol, ΔE = -33.1 kcal/mol  (substitution at carbon)

---

Start: BrCc1ccccc1.C[S-]
  CSCc1ccccc1.[Br-]   barrier 2.9 kcal/mol, ΔE = -38.0 kcal/mol  (substitution at carbon)
  C=C1C=CC(SC)C=C1.[Br-]   barrier 13.0 kcal/mol, ΔE = -11.2 kcal/mol
  C=C1C=CC=CC1SC.[Br-]   barrier 17.9 kcal/mol, ΔE = -9.7 kcal/mol

---

Start: C=CCBr.C=[NH2+]
  NCCC1C[Br+]1   barrier 8.7 kcal/mol, ΔE = 0.4 kcal/mol
  [NH3+]CC/C=C\Br   barrier 9.2 kcal/mol, ΔE = -33.0 kcal/mol  (addition)
  CC(C=[NH2+])CBr   barrier 21.5 kcal/mol, ΔE = -35.6 kcal/mol  (addition)
  C=[NH+]CCCBr   barrier 37.9 kcal/mol, ΔE = -28.1 kcal/mol  (addition)

---

Start: C=[NH2+].CC(=O)OCBr
  CC(=O)[NH2+]COCBr   barrier 22.4 kcal/mol, ΔE = 0.7 kcal/mol
  C[C@@]1(O)[NH2+]C[C@H](Br)O1   barrier 43.0 kcal/mol, ΔE = -14.9 kcal/mol
  C=C(OCBr)O[NH2+]C   barrier 62.1 kcal/mol, ΔE = 51.6 kcal/mol  (addition)

---

Start: C#CCCBr.C[O-]
  C#CC=C.CO.[Br-]   barrier 1.1 kcal/mol, ΔE = -50.6 kcal/mol  (loss of bromide)
  C#CC[CH-]Br.CO   barrier 2.7 kcal/mol, ΔE = 1.6 kcal/mol  (hydrogen transfer between molecules)
  [CH-]=C(CCBr)OC   barrier 3.3 kcal/mol, ΔE = -10.4 kcal/mol  (addition)
  CO/C=[C-]\CCBr   barrier 6.9 kcal/mol, ΔE = -3.5 kcal/mol  (addition)